Loss of carbon monoxide, calculated reaction energy and barrier (electronic energies, gas phase; products apart; closed-shell steps only; machine-learned potential)

reaction energy, barrier in kcal/mol
NC[C@@H]1C[C@@]1(F)C(=O)F → NCC1CC1(F)F.[C-]#[O+]: 16.4 ± 0.6, 99.9 ± 0.8
N/C=C\[SiH](CN)C(=O)F → N/C=C\[SiH](F)CN.[C-]#[O+]: -29.0 ± 0.6, 20.0 ± 0.6
BOCC(=O)C(=O)Cl → BOCC(=O)Cl.[C-]#[O+]: -2.9 ± 0.6, 29.7 ± 0.6
O=COC1CC1 → OC1CC1.[C-]#[O+]: 11.2 ± 0.2, 70.7 ± 0.2
O=COC1CC1 → CCC=O.[C-]#[O+]: -9.1 ± 0.2, 61.1 ± 0.3
CO[C@@H]1CC[C@]2(CO2)C(=O)O1 → CO[C@@H]1CC[C@]2(CO2)O1.[C-]#[O+]: 13.5 ± 0.5, 98.5 ± 0.5
CC[Si]1(C)C(=O)SC1=S → CC[Si]1(C)SC1=S.[C-]#[O+]: 5.6 ± 0.6, 23.2 ± 0.6